Calculated reaction energies (gas phase, no zero-point energy; reactants and products apart; closed-shell steps only)

Start: CC1(C)CPO1.OCCCCF
* CC(C)(C)OPOCCCCF, ΔE = -1.44 ± 0.04 eV

* * *

Start: C=C[C@]1(C)[C@@H](C)C[C@H]1C
* CC1=CC[C@H](C)C[C@@H]1C, ΔE = -1.12 ± 0.02 eV  ([1,3] shift of a group)
* C=CC(=C)C(C)CCC, ΔE = -0.14 ± 0.02 eV
* C=C/C(C)=C/C.C=CC, ΔE = 0.76 ± 0.02 eV  (retro-[2+2] cycloaddition)
* C=CCC(C)/C(C)=C\C, ΔE = -0.07 ± 0.02 eV
* C=CC[C@H](C)[C@@H](C)C=C, ΔE = 0.05 ± 0.02 eV

* * *

Start: C[C@H](F)[C@](Br)(ON)OCS
* Br.C/C(F)=C(/ON)OCS, ΔE = 1.25 ± 0.03 eV  (loss of hydrogen bromide)
* C[C@@H](Br)[C@@](F)(ON)OCS, ΔE = -0.34 ± 0.03 eV
* C=S.C[C@H](F)[C@](O)(Br)ON, ΔE = 0.65 ± 0.03 eV
* CC(F)[C-](Br)[OH+]CS.N=O, ΔE = 4.54 ± 0.03 eV